Isomers, calculated energies in kcal/mol (gas phase, no zero-point energy; best shapes found; from a machine-learned potential)

CC(=O)CCC1(O)OC=CC1=O  0
CC(=O)C/C=C1\OC(O)CC1=O  2 ± 1
CC(=O)CCC(=O)C(=O)CC=O  2 ± 1
CC(=O)CCC(=O)/C(O)=C\C=O  5 ± 1
CC1=CCC(O)(C(=O)CC=O)O1  6 ± 1
C=C(O)CCC(=O)C(=O)CC=O  15 ± 1

COC(=O)CC1O[SiH2]CC1=O  0
COC1CC(=O)C(=O)C[SiH2]O1  19 ± 1
C=C(O[SiH3])C(=O)CC(=O)OC  24 ± 1
COC(=O)CC(=O)C(=O)C[SiH3]  35 ± 1
COC(=O)/C=C(/O)C(=O)C[SiH3]  40 ± 1
COC(=O)CC(=O)C1(O)C[SiH2]1  55 ± 1

CC(=O)C1(O)CCCO1  0
CC(=O)C(=O)CCCO  7 ± 1
CC(=O)/C(O)=C/CCO  10 ± 1
C=C(O)C(=O)CCCO  12 ± 1
CC1(O)O/C1=C/CCO  41 ± 1

C=NBC=C=N  0
CN1BC1C#N  3 ± 1
C[N+]1=C(C#N)[BH2-]1  23 ± 1
BC(C#N)N=C  24 ± 1
CN1BN=C=C1  32 ± 2